Calculated reactions, lowest barriers found (electronic energies, gas phase; reactants and products apart; closed-shell steps only; from a machine-learned potential)

Reactions of COC(O)CF.NSC1=NC1Cl
  COC(O)CF.N=[S+]/[C-]=N\CCl   Ea = 53.9 ± 0.8 kcal/mol, ΔE = 27.7 ± 0.8 kcal/mol


Reactions of N[C@@H]1CO[C@H](F)SN1P
  N=CCOC(F)SNP   Ea = 60.1 ± 0.6 kcal/mol, ΔE = 13.3 ± 0.6 kcal/mol
  N[C@H](CO[C@H](F)S)N=P   Ea = 65.3 ± 2.2 kcal/mol, ΔE = 11.5 ± 0.6 kcal/mol
  C/C(N)=[N+](/P)[S-].O=CF   Ea = 82.4 ± 0.6 kcal/mol, ΔE = 4.7 ± 0.6 kcal/mol


Reactions of CCN(CC)C(C)SN=O
  C=CSN=O.CCNCC   Ea = 68.7 ± 0.7 kcal/mol, ΔE = 22.1 ± 0.7 kcal/mol
  C=C.CCNC(C)SN=O   Ea = 74.1 ± 0.7 kcal/mol, ΔE = 19.9 ± 0.7 kcal/mol  (loss of ethylene)


Reactions of CC1COCN=CN1C
  C=NCN(C)C(C)C=O   Ea = 59.2 ± 0.6 kcal/mol, ΔE = 14.2 ± 0.6 kcal/mol
  CN1C=NCCC1CO   Ea = 79.0 ± 0.6 kcal/mol, ΔE = -9.8 ± 0.6 kcal/mol
  C.CC1COC=NC=N1   Ea = 86.8 ± 0.7 kcal/mol, ΔE = 3.6 ± 0.6 kcal/mol  (loss of methane)
  C=NCOC/C(C)=N/C   Ea = 89.1 ± 2.1 kcal/mol, ΔE = 18.2 ± 0.6 kcal/mol